Lowest calculated barriers found (gas phase, electronic energies; products apart; machine-learned potential, ±0.6 kcal/mol)

From C/C=C(/NP(C)N)C(C)N

| product | barrier (kcal/mol) | reaction energy (kcal/mol) | kind |
|---|---|---|---|
| C[C@H](N)C(=N)[C@@H](C)P(C)N | 50.1 | +3.2 | [1,3] shift of a group |
| C/C=C(/[NH2+]P(C)N)[C-](C)N | 76.9 | +56.6 | [1,3] hydrogen shift |
| C/C=C/NP(C)N.CC=N | 104.2 | +19.3 |  |

* * *

From CO[C@H](C)[C@H](C)C(N)=O

| product | barrier (kcal/mol) | reaction energy (kcal/mol) | kind |
|---|---|---|---|
| CO[C@H](C)[C@H](C)C(=N)O | 47.0 | +13.4 | [1,3] hydrogen shift |
| C=CC(C)C(N)=O.CO | 68.5 | +20.6 | loss of methanol |
| C/C=C(\N)O.C=COC | 71.3 | +48.2 |  |
| COC(C)C(C)=C=O.N | 79.6 | +38.7 | loss of ammonia |
| C[C@H]1OC[C@](N)(O)[C@H]1C | 82.1 | +8.9 |  |
| CCC(C)OC.N=C=O | 90.1 | +18.3 | loss of isocyanic acid |
| C.CC(C)(C=O)C(N)=O | 92.1 | +1.0 | loss of methane |